Computed reactant, transition state and product (gas phase, no zero-point energy; ±0.8 kcal/mol)

C=C/N=C(/Br)CC1=NCC1=O → C=C/N=C(/Br)CC(=C=O)N=C (ring opening)

Reactant (Å):
C 3.37 0.08 -1.31
C 2.21 0.02 -0.65
N 1.74 1.17 0.01
C 0.78 1.09 0.83
Br 0.13 2.71 1.59
C 0.03 -0.13 1.31
C -1.19 -0.35 0.49
N -1.30 -1.02 -0.61
C -2.76 -0.72 -0.78
C -2.65 0.06 0.54
O -3.37 0.66 1.28
H 3.75 -0.79 -1.83
H 3.94 1.00 -1.34
H 1.62 -0.88 -0.64
H 0.68 -1.01 1.23
H -0.25 0.01 2.35
H -2.97 -0.13 -1.67
H -3.39 -1.61 -0.76

Transition state (Å), 32 kcal/mol above it:
C 3.13 0.03 -1.54
C 2.08 -0.04 -0.72
N 1.60 1.14 -0.12
C 0.73 1.10 0.79
Br 0.07 2.77 1.45
C 0.05 -0.09 1.43
C -1.23 -0.41 0.73
N -1.36 -1.16 -0.34
C -2.47 -0.72 -1.00
C -2.55 0.10 0.97
O -3.39 0.24 1.77
H 3.51 -0.86 -2.01
H 3.61 0.98 -1.74
H 1.57 -0.98 -0.54
H 0.69 -0.97 1.35
H -0.13 0.13 2.48
H -2.46 0.31 -1.34
H -3.06 -1.42 -1.57

Product (Å), at 5 kcal/mol:
C 3.17 -0.18 -1.51
C 2.12 -0.16 -0.68
N 1.70 1.06 -0.12
C 0.81 1.09 0.76
Br 0.27 2.83 1.38
C 0.01 -0.01 1.41
C -1.34 -0.15 0.77
N -1.39 -0.78 -0.49
C -2.46 -0.81 -1.19
C -2.43 0.36 1.33
O -3.43 0.75 1.78
H 3.49 -1.10 -1.96
H 3.70 0.73 -1.73
H 1.55 -1.06 -0.48
H 0.54 -0.96 1.31
H -0.09 0.21 2.47
H -3.40 -0.35 -0.89
H -2.42 -1.32 -2.14

Changing bonds at start, saddle and product (Å; atoms numbered as listed): C9–C10 1.54, 2.14, 2.78